Isomers by computed energy, kcal/mol (electronic energies, gas phase; best shapes found; ±0.6 kcal/mol)

CCSC(F)C(=C=S)C(C)=O  0
CC#CC(=O)SC(F)SCC  16
CCSC(F)SC#CC(C)=O  23
C=C(O)C#CSC(F)SCC  33
CCSC1(F)SC1=C=C(C)O  34
CC(=O)[C@H]1[C]S[C@@H](F)SCC1  36

C=C(C#N)OC  0
C=C1OCC1=N  15
C=C1[C]NCO1  29
C=[O+][C-](C)C#N  41
COC1=CC1=N  46

CC1COC=C1C(=O)F  0
CC(C)=C(C=O)C(=O)F  5
C=C(C)/C(=C\O)C(=O)F  6
CC1(C)OC(F)=C1C=O  32

C=C1OC(F)(C=S)OC1=O  0
C=C(OC(=O)C=S)C(=O)F  1
O=C1CSC=C(F)OC1=O  2
C=C(OC(=O)F)C(=O)C=S  7
O=C=C(CF)OC(=O)C=S  25
C=C1OC(F)=CSOC1=O  26

CC(=N)C/C=N\O  0
CC(=N)C/C=N/O  0
C=C(C)/N=C/NO  10
C=C(C)/N=C\NO  13
CC1=NC(NO)C1  19

C=C(OC)/C(C)=C\N  0
C=C(OC)/C(C)=C/N  0
CO/C(C)=C(\C)C=N  1
COC1=C(C)C(N)C1  12